[1,5] hydrogen shift, calculated reaction energy and barrier (electronic energies, gas phase; closed-shell steps only; ±0.7 kcal/mol)

(reaction energy, barrier; kcal/mol)
CC1=C(C(=O)OC(=O)P)C1 | CC1=CC/1=C(\O)OC(=O)P | 23.0 | 70.5
FC1(Cl)CC(Cl)=C1C=C=S | FC1(Cl)C=C(Cl)/C1=C\C=S | 3.1 | 89.4
CC(=O)Nc1ccc(C)cc1 | CC(=O)N=C1C=CC(C)C=C1 | 31.8 | 112.6
CC(=O)Nc1ccc(Cl)cc1 | C=C([O-])/[NH+]=C1\C=CC(Cl)=CC1 | 65.1 | 89.9
FC1C=CC=C1Cl | FC1=C(Cl)C=CC1 | -3.3 | 32.6